Computed reactant, transition state and product (electronic energies, gas phase; machine-learned potential, ±1.2 kcal/mol)

O[C@H](C[C@H]1CO1)[C@H](O)C1CC1 → O=CCC[C@@H](O)[C@H](O)C1CC1

Start (Å)
C -0.832 0.662 0.886
O -1.244 0.356 2.204
C 0.437 -0.120 0.569
O 1.319 0.134 1.657
C 1.077 0.290 -0.748
C -1.958 0.338 -0.059
C -3.378 0.383 0.419
C -2.732 -0.939 0.107
C 2.229 -0.606 -1.100
C 3.523 -0.082 -1.526
O 3.347 -0.571 -0.191
H -0.592 1.731 0.813
H -0.439 0.329 2.732
H 0.179 -1.186 0.543
H 2.214 -0.094 1.384
H 1.421 1.324 -0.662
H 0.344 0.240 -1.555
H -1.797 0.676 -1.075
H -3.533 0.613 1.462
H -4.125 0.759 -0.263
H -2.472 -1.559 0.951
H -3.043 -1.464 -0.784
H 1.970 -1.615 -1.402
H 4.174 -0.690 -2.141
H 3.653 0.990 -1.602

Saddle point (Å), 62.3 kcal/mol above the start
C -0.760 0.761 0.714
O -1.151 0.537 2.053
C 0.422 -0.149 0.397
O 1.415 0.175 1.353
C 0.947 0.060 -1.054
C -1.937 0.509 -0.189
C -3.334 0.659 0.334
C -2.795 -0.709 0.019
C 2.148 -0.776 -1.142
C 3.440 -0.352 -0.634
O 4.040 -1.134 0.233
H -0.419 1.797 0.592
H -0.339 0.522 2.568
H 0.097 -1.187 0.512
H 2.124 -0.483 1.351
H 1.196 1.118 -1.167
H 0.170 -0.234 -1.756
H -1.784 0.822 -1.212
H -3.441 0.912 1.376
H -4.073 1.080 -0.332
H -2.555 -1.337 0.864
H -3.169 -1.221 -0.853
H 2.057 -1.845 -1.309
H 3.915 -0.357 -1.692
H 3.521 0.727 -0.411

Product (Å), -20.2 kcal/mol from the start
C -0.754 0.722 0.729
O -1.180 0.445 2.049
C 0.477 -0.121 0.415
O 1.413 0.184 1.454
C 1.072 0.182 -0.950
C -1.895 0.445 -0.215
C -3.310 0.581 0.262
C -2.742 -0.782 -0.025
C 2.318 -0.654 -1.248
C 3.500 -0.260 -0.409
O 4.086 -1.010 0.335
H -0.465 1.778 0.648
H -0.379 0.437 2.581
H 0.186 -1.174 0.475
H 2.010 -0.559 1.579
H 1.315 1.247 -0.999
H 0.328 -0.020 -1.719
H -1.712 0.753 -1.235
H -3.452 0.840 1.299
H -4.032 0.987 -0.430
H -2.520 -1.401 0.830
H -3.083 -1.304 -0.906
H 2.126 -1.717 -1.105
H 2.607 -0.496 -2.291
H 3.824 0.791 -0.508

Changing bonds at start, saddle and product (Å; atoms numbered as listed): C9-O11 1.44, 2.37, 2.40; C10-H24 1.08, 1.16, 2.10; C9-H24 2.21, 1.90, 1.09